Calculated reaction energies (gas phase, electronic energies; from a machine-learned potential, ±0.8 kcal/mol)

C/C(=C/[SH:1])C1=[CH:2][C@@H](C)C2=N[C@H]21>>C/C(C=[S:1])=C1\[C@@H]2N=C2[C@H](C)[CH2:2]1
broken S1–H3; formed C2–H3
ΔE -7 kcal/mol